Lowest calculated barriers found (gas phase, electronic energies; products apart)

# CC#CC(C)(Br)CCC

| product | barrier (kcal/mol) | reaction energy (kcal/mol) | kind |
|---|---|---|---|
| CCCC(C)=C=C(C)Br | 42.6 ± 0.6 | 0.2 ± 0.6 | [1,3] shift of a group |
| Br.CC#C/C(C)=C/CC | 44.5 ± 0.6 | 18.1 ± 0.7 | loss of hydrogen bromide |
| Br.C=C=C=C(C)CCC | 47.4 ± 0.7 | 28.8 ± 0.7 | loss of hydrogen bromide |
| CCCC1(C)C(C)=C1Br | 54.8 ± 2.1 | 20.1 ± 0.6 |  |
| C=CC.CC=C=C(C)Br | 61.4 ± 0.6 | 27.1 ± 0.6 | loss of propene |

---

# COC(N)C1=C(C)NO1

| product | barrier (kcal/mol) | reaction energy (kcal/mol) | kind |
|---|---|---|---|
| COC(N)C(=O)C(C)=N | 19.2 ± 0.6 | -60.8 ± 0.6 | ring opening |
| C=O.CC1NO/C1=C/N | 50.7 ± 0.6 | 14.4 ± 0.6 | loss of formaldehyde |
| CC1=C(C=N)ON1.CO | 53.6 ± 0.6 | 14.3 ± 0.6 | loss of methanol |

---

# NC(N)SS

| product | barrier (kcal/mol) | reaction energy (kcal/mol) | kind |
|---|---|---|---|
| NC([NH3+])S[S-] | 21.9 ± 0.4 | 13.2 ± 0.3 | [1,4] hydrogen shift |
| N=CN.SS | 24.5 ± 0.4 | 12.5 ± 0.3 |  |
| NC(N)(S)S | 50.6 ± 0.4 | 6.9 ± 0.4 |  |

---

# CCCC(O)(Br)COCC

| product | barrier (kcal/mol) | reaction energy (kcal/mol) | kind |
|---|---|---|---|
| Br.CCCC(=O)COCC | 32.3 ± 0.7 | 12.7 ± 0.7 | loss of hydrogen bromide |
| CC/C=C(\Br)COCC.O | 82.1 ± 0.7 | 21.0 ± 0.7 | loss of water |
| CCC/C(Br)=C\OCC.O | 83.5 ± 0.7 | 17.7 ± 0.7 | loss of water |
| CCC.CCOCC(=O)Br | 91.1 ± 0.7 | 11.4 ± 0.7 |  |
| CCCC(=O)Br.CCOC | 95.4 ± 0.7 | 11.1 ± 0.7 |  |